[R]CC(=O)OC(C)CBr: computed barriers for 5 substituents R (gas phase, electronic energies; products apart; lowest routes found; from a machine-learned potential, ±0.8 kcal/mol)

R = chloro: CC(CBr)OC(=O)CCl → C=CCBr.O=C(O)CCl

| R | barrier relative to R = H (kcal/mol) | reaction energy (kcal/mol) |
|---|---|---|
| dimethylphosphino | 1 | 19 |
| H | 0 | 18 |
| chloro | 0 | 19 |
| propargyl | 3 | 18 |
| 2-furyl | 1 | 19 |
(R = H: 51 kcal/mol)